Calculated relative energies of isomers, kcal/mol (gas phase, electronic energies; best shapes found; ±0.5 kcal/mol)

isomer,energy
O=C1C=CC(=S)N1,0
N=C1OC1C=C=S,69
[O-]/[NH+]=C1/C=CC1=S,100
S=C1C=CC12NO2,101
S=C=C/C=C1\NO1,108

isomer,energy
CC1=CC(C)(C)[C@@H](C=O)[C@@H]1C,0
C=C1CCC(C=O)C(C)(C)C1,0
CC1(C)C[C@@]2(C)C[C@H]2[C@@H]1C=O,11
CC1(C)C[C@@]2(C)C[C@H]2/C1=C/O,18
CC(C)(C=C=O)CC1(C)CC1,28

isomer,energy
CCC(/C([SiH3])=C/N)=C(/C)Br,0
CC/C(=C(/C)Br)C([SiH3])C=N,5
C=C(Br)/C(CC)=C(/[SiH3])CN,11
CC[C@@]1([C@@H](C)Br)N=C[C@@H]1[SiH3],12

isomer,energy
C#CC1=COCCC1,0
C#CC1=CC(C)OC1,5
C#CC(=C)CCC=O,6
C#CC(=C)COC=C,24

isomer,energy
NCCC1CC(=S)CO1,0
C=C(S)CC(C=O)CN,5
C=C(S)CO/C=C\CN,21

isomer,energy
CN1CN=C(N)C1,0
C=NCCC(=N)N,4
C=NCNC(C)=N,8
C=NCNC(=C)N,19
C=NC[N-]C(=C)[NH3+],61